Computed reactions and barriers (electronic energies, gas phase; relative to separate molecules; closed-shell steps only; ±4 kJ/mol)

CPCO[NH:1]C.ON1C[C:3](=[CH2:2])C1 → CPCO[N:1](C)[C:3]1([CH3:2])CN(O)C1 (addition): broken N1–H4; formed N1–C3, H4–C2; barrier 219 kJ/mol; ΔE -107 kJ/mol